Calculated reactions and barriers (gas phase, no zero-point energy; reactants and products apart; closed-shell steps only; machine-learned potential)

reactant: C/[C:3](F)=C(/Br)[OH:4].CC1CB1[CH:1]=[O:2]
product: C[C@@H]1CB1[C@@H:1]([OH:2])[C@@:3](C)(F)C(Br)=[O:4]
bonds: broken O4-H5; formed C1-C3, O2-H5
barrier: 22 ± 4 kJ/mol
reaction energy: -174 ± 4 kJ/mol

reactant: Cl/[CH:4]=c1\ncoc1=[CH2:3].N1[C@@H]2O[C@]12[C:2]#[N:1]
product: Cl[C@H:4]1c2ncoc2[CH2:3][C:2]([C@@]23N[C@@H]2O3)=[N:1]1
bonds: formed N1-C4, C2-C3
barrier: 114 ± 4 kJ/mol
reaction energy: -160 ± 4 kJ/mol

reactant: N#CC(=[CH2:1])[CH2:2][CH2:3][CH3:4]
product: N#CC([CH3:1])=[CH2:2].[CH2:3]=[CH2:4]
bonds: broken C2-C3, C4-H5; formed C1-H5
barrier: 240 ± 2 kJ/mol
reaction energy: 109 ± 2 kJ/mol

reactant: C=[C:1](C#[N:2])[CH2:3][CH2:4]C
product: C=[C:1]=C=[NH:2].C[CH:4]=[CH2:3]
bonds: broken C1-C3, C4-H5; formed N2-H5
barrier: 339 ± 2 kJ/mol
reaction energy: 278 ± 2 kJ/mol

reactant: C=C(C#[N:1])C[CH2:2]C
product: C=C1[C][NH:1][CH:2](C)C1
bonds: broken C2-H3; formed N1-C2, N1-H3
barrier: 375 ± 2 kJ/mol
reaction energy: 149 ± 2 kJ/mol

reactant: N#C[C:2](CC[CH3:3])=[CH2:1]
product: N#C[CH:2]1CC[CH2:3][CH2:1]1
bonds: broken C3-H4; formed C1-C3, C2-H4
barrier: 419 ± 2 kJ/mol
reaction energy: -58 ± 2 kJ/mol

reactant: CC[NH:1]C#C[CH:2](CC)[OH:3]
product: CC[N:1]=C=C=[CH:2]CC.[OH2:3]
bonds: broken N1-H4, C2-O3; formed O3-H4
barrier: 258 ± 3 kJ/mol
reaction energy: 45 ± 3 kJ/mol

reactant: CCNC#[C:1][CH:2](CC)[OH:3]
product: CCNC#[CH:1].CC[CH:2]=[O:3]
bonds: broken C1-C2, O3-H4; formed C1-H4
barrier: 275 ± 3 kJ/mol
reaction energy: 64 ± 3 kJ/mol

reactant: CCC(O)[C:2]#C[NH:1]CC
product: CCC(O)[CH:2]=C=[N:1]CC
bonds: broken N1-H3; formed C2-H3
barrier: 307 ± 3 kJ/mol
reaction energy: -63 ± 3 kJ/mol

reactant: CCN[C:1]#[C:2]C(CC)[OH:3]
product: CCN/[CH:1]=[C:2]1\C(CC)[O:3]1
bonds: broken O3-H4; formed C1-H4, C2-O3
barrier: 340 ± 3 kJ/mol
reaction energy: 23 ± 3 kJ/mol

reactant: CCNC#C[CH:1]([OH:2])[CH2:3]C
product: CCNC#C[CH:1]=[O:2].C[CH3:3]
bonds: broken C1-C3, O2-H4; formed C3-H4
barrier: 392 ± 3 kJ/mol
reaction energy: 48 ± 3 kJ/mol

reactant: CCC(O)C#C[NH:3][CH2:2][CH3:1]
product: CCC(O)C#C[N:3]=[CH2:2].[CH4:1]
bonds: broken C1-C2, N3-H4; formed C1-H4
barrier: 427 ± 3 kJ/mol
reaction energy: 79 ± 3 kJ/mol

reactant: CCN([C@H](C)N)[C@H:1]([OH:2])[F:3]
product: CCN(C(C)N)[CH:1]=[O:2].[FH:3]
bonds: broken C1-F3, O2-H4; formed F3-H4
barrier: 83 ± 3 kJ/mol
reaction energy: -24 ± 3 kJ/mol

reactant: CC[N:1]([C@H](C)N)[C@@H:2](F)[OH:3]
product: CC[NH:1]C(C)N.F[CH:2]=[O:3]
bonds: broken N1-C2, O3-H4; formed N1-H4
barrier: 147 ± 3 kJ/mol
reaction energy: 37 ± 3 kJ/mol

reactant: CC[C@H](C)[C@@:1](C)([NH2:2])[O:3]C=[O:4]
product: C(=[O:3])[OH:4].CCC(C)[C:1](C)=[NH:2]
bonds: broken C1-O3, N2-H5; formed O4-H5
barrier: 67 ± 3 kJ/mol
reaction energy: 56 ± 3 kJ/mol

reactant: CC[C@H](C)[C@@](C)(N)[O:1][CH:2]=O
product: CC[C@H](C)[C@@](C)(N)[OH:1].[O+]#[C-:2]
bonds: broken O1-C2, C2-H3; formed O1-H3
barrier: 313 ± 3 kJ/mol
reaction energy: 50 ± 3 kJ/mol

reactant: CC[C@@H]([C@@](C)(N)O[CH:2]=[O:3])[CH3:1]
product: CC[C@H]1[C@@](C)(N)O[C@H:2]([OH:3])[CH2:1]1
bonds: broken C1-H4; formed C1-C2, O3-H4
barrier: 368 ± 3 kJ/mol
reaction energy: 9 ± 3 kJ/mol

reactant: CC[C@@H]([C@@](C)(N)[O:2][CH:3]=O)[CH3:1]
product: CC[C@@H]([C@@](C)(N)[OH:2])[CH2:1][CH:3]=O
bonds: broken C1-H4, O2-C3; formed C1-C3, O2-H4
barrier: 384 ± 3 kJ/mol
reaction energy: 47 ± 3 kJ/mol

reactant: CC(/C(CS)=N\[SH:2])=[NH:1]
product: C/C(=C(\CS)N=[S:2])[NH2:1]
bonds: broken S2-H3; formed N1-H3
barrier: 27 ± 2 kJ/mol
reaction energy: 5 ± 2 kJ/mol

reactant: CC(=N)/[C:1](C[SH:2])=[N:3]\S
product: CC(=N)[C:1]1([NH:3]S)C[S:2]1
bonds: broken S2-H4; formed C1-S2, N3-H4
barrier: 134 ± 3 kJ/mol
reaction energy: 12 ± 2 kJ/mol

reactant: CC(=N)/C([CH2:1]S)=[N:2]\S
product: CC(=N)/C(=[CH:1]\S)[NH:2]S
bonds: broken C1-H3; formed N2-H3
barrier: 262 ± 2 kJ/mol
reaction energy: 9 ± 2 kJ/mol

reactant: C[C:1](/C(C[SH:3])=N\S)=[NH:2]
product: C[CH:1]1/C(=N\S)C[S:3][NH:2]1
bonds: broken S3-H4; formed C1-H4, N2-S3
barrier: 303 ± 2 kJ/mol
reaction energy: -6 ± 2 kJ/mol

reactant: CO[C@@H]1[C@@](C)(OP)[S:3][C@H:1]1[OH:2]
product: CO[C@H]([C@@](C)(OP)[SH:3])[CH:1]=[O:2]
bonds: broken C1-S3, O2-H4; formed S3-H4
barrier: 209 ± 3 kJ/mol
reaction energy: 15 ± 3 kJ/mol

reactant: CO[C@H]1[C@H](O)[S:1][C@@:2]1(OP)[CH3:3]
product: CO[C@@H]([C@H](O)[SH:1])[C:2](OP)=[CH2:3]
bonds: broken S1-C2, C3-H4; formed S1-H4
barrier: 221 ± 3 kJ/mol
reaction energy: 31 ± 3 kJ/mol

reactant: CO[C@H]1[C@H](O)S[C@:1]1([CH3:2])[O:3]P
product: CO[C@H]1[C@H](O)S[C:1]1=[CH2:2].P[OH:3]
bonds: broken C1-O3, C2-H4; formed O3-H4
barrier: 251 ± 3 kJ/mol
reaction energy: 86 ± 3 kJ/mol

reactant: CO[C@H:1]1[C@H](O)S[C@:2]1(C)[O:3]P
product: CO[C:1]1=[C:2](C)SC1O.P[OH:3]
bonds: broken C1-H4, C2-O3; formed O3-H4
barrier: 253 ± 3 kJ/mol
reaction energy: 82 ± 3 kJ/mol

reactant: CO[C@H:1]1[C@H:2](O)[S:3][C@:4]1(C)OP
product: CO/[CH:1]=[CH:2]/O.C[C:4](OP)=[S:3]
bonds: broken C1-C4, C2-S3
barrier: 259 ± 9 kJ/mol
reaction energy: 81 ± 3 kJ/mol